Calculated relative energies of isomers, kcal/mol (gas phase, electronic energies; best shapes found; ±0.9 kcal/mol)

C#CCCC(=O)OC(C)CC(N)=O  0.0
C#CC/C=C(/O)OC(C)CC(N)=O  24.9
C#CCC[C@@]1(O)OC(N)=C[C@@H](C)O1  28.4
C[C@@H](CC(N)=O)O[C@@]1(O)C=C=CC1  58.9